Computed reactant, transition state and product (gas phase, electronic energies; ±1.8 kJ/mol)

COCC(=O)CCC=O → COCC1(O)CC=CO1

19
reactant, positions in Å
O 2.300 -0.567 1.431
C 2.256 -1.666 0.933
C 1.357 -2.027 -0.217
C 0.454 -0.873 -0.602
C -0.545 -0.583 0.492
O -0.847 -1.404 1.328
C -1.160 0.797 0.544
O -1.101 1.418 -0.714
C -1.590 2.739 -0.649
H 2.901 -2.476 1.314
H 1.991 -2.337 -1.051
H 0.780 -2.904 0.081
H 1.025 0.030 -0.807
H -0.110 -1.094 -1.510
H -0.591 1.368 1.291
H -2.189 0.703 0.903
H -0.981 3.346 0.027
H -2.626 2.757 -0.301
H -1.540 3.156 -1.651

19
transition state, 187 kJ/mol above the reactant
O 1.630 -0.377 0.965
C 2.010 -1.479 0.489
C 1.196 -2.117 -0.464
C 0.240 -1.061 -0.990
C -0.381 -0.627 0.308
O -0.680 -1.590 1.074
C -0.957 0.711 0.606
O -0.654 1.598 -0.433
C -1.105 2.902 -0.138
H 2.902 -1.960 0.900
H 1.534 -2.961 -1.044
H 0.119 -2.329 0.605
H 0.714 -0.220 -1.488
H -0.544 -1.480 -1.622
H -0.546 1.043 1.564
H -2.043 0.591 0.723
H -0.625 3.286 0.766
H -2.189 2.923 0.000
H -0.839 3.531 -0.982

19
product, 22 kJ/mol relative to the reactant
O 1.069 -0.706 1.051
C 1.846 -1.455 0.210
C 1.245 -1.831 -0.916
C -0.140 -1.253 -0.920
C -0.264 -0.696 0.512
O -1.092 -1.469 1.334
C -0.807 0.711 0.617
O -0.107 1.538 -0.274
C -0.452 2.892 -0.100
H 2.848 -1.636 0.561
H 1.696 -2.413 -1.701
H -0.729 -2.358 1.365
H -0.241 -0.450 -1.650
H -0.929 -1.983 -1.096
H -0.679 1.044 1.652
H -1.877 0.695 0.385
H -0.191 3.237 0.905
H -1.522 3.053 -0.260
H 0.109 3.465 -0.833

Changing bonds at start, saddle and product (Å; atoms numbered as listed): C3–H12 1.09, 1.53, 3.06; O1–C5 3.00, 2.13, 1.44; O6–H12 2.54, 1.19, 0.96


C#CCCl.C=[NH2+] → [NH3+]CC=C=CCl (addition)

13
reactant, positions in Å
C -1.595 -0.353 -0.268
C -1.811 0.745 0.179
C -1.407 -1.677 -0.830
Cl 0.331 -2.163 -0.801
H -2.063 1.708 0.554
H -1.934 -2.435 -0.259
H -1.714 -1.714 -1.870
C 1.533 1.064 1.059
N 1.897 0.497 -0.019
H 0.653 0.695 1.566
H 2.100 1.900 1.443
H 2.714 0.811 -0.528
H 1.371 -0.307 -0.392

13
transition state, 91 kJ/mol above the reactant
C -1.229 -0.516 0.392
C -0.946 0.568 0.942
C -0.966 -1.595 -0.476
Cl -0.480 -3.094 0.298
H -1.349 1.273 1.646
H -1.707 -1.762 -1.254
H -0.052 -1.118 -0.953
C 0.668 1.079 0.372
N 1.270 0.357 -0.617
H 1.164 1.022 1.334
H 0.376 2.079 0.073
H 1.301 0.739 -1.547
H 2.026 -0.263 -0.374

13
product, -74 kJ/mol relative to the reactant
C -1.095 -0.701 0.279
C -0.694 0.411 0.840
C -1.452 -1.825 -0.285
Cl -0.808 -3.339 0.216
H -1.208 0.831 1.694
H -2.182 -1.875 -1.080
H 0.667 -0.069 -1.327
C 0.493 1.178 0.331
N 1.282 0.307 -0.603
H 1.158 1.473 1.140
H 0.203 2.066 -0.226
H 2.048 0.812 -1.044
H 1.663 -0.497 -0.101

Bond lengths, start to saddle to product (Å; atoms in order): C3–H7 1.08, 1.14, 2.94; C2–C8 3.47, 1.79, 1.50; H7–N9 4.62, 2.01, 1.02


C#CO.O=P([O-])(O)O → O=P([O-])(O)O/C=C/O (addition)

12
reactant, positions in Å
C -0.987 -2.703 0.734
C -0.259 -1.989 0.092
O -1.748 -3.531 1.437
H 0.357 -1.290 -0.470
H -2.587 -3.093 1.598
O 0.414 2.593 -2.008
P 0.751 1.601 -0.966
O 1.178 0.204 -1.240
O -0.518 1.519 0.059
O 1.905 2.269 -0.021
H -0.514 0.647 0.461
H 1.890 3.206 -0.226

12
transition state, 135 kJ/mol above the reactant
C -0.695 -1.723 0.326
C 0.283 -1.699 -0.465
O -1.527 -2.701 0.808
H 1.020 -2.074 -1.137
H -2.161 -2.261 1.371
O -0.056 2.177 -1.616
P 0.415 1.334 -0.498
O 1.083 -0.002 -0.784
O -0.708 1.051 0.584
O 1.497 2.214 0.335
H -0.804 0.058 0.645
H 1.535 3.059 -0.119

12
product, -106 kJ/mol relative to the reactant
C -0.731 -1.414 0.337
C 0.430 -1.135 -0.254
O -1.222 -2.721 0.274
H 0.958 -1.912 -0.795
H -2.156 -2.658 0.082
O -0.358 1.804 -1.365
P 0.269 1.483 -0.064
O 1.092 0.048 -0.233
O -0.473 1.446 1.211
O 1.581 2.420 0.113
H -1.289 -0.686 0.907
H 1.781 2.758 -0.762

Bond lengths, start to saddle to product (Å; atoms in order): O9–H11 0.96, 1.00, 2.30; C1–H11 3.39, 1.81, 1.08; C2–O8 2.94, 1.90, 1.36